Addition, calculated (electronic energies, gas phase; relative to the pair in contact; machine-learned potential)

(reaction energy, barrier; kJ/mol)
- F.[C-]#C → [CH-]=CF: 87 ± 1, 103 ± 1
- C=[N+]([O-])[O-].CC#CCS → C/C=C(/C[S-])C[N+](=O)[O-]: -174 ± 3, 92 ± 3
- C=[N+]([O-])[O-].CC#CCS → C=[N+]([O-])O/C(=C\C)C[S-]: -68 ± 3, 108 ± 3
- C=[N+]([O-])[O-].CCCC(N)=O → CCCC(N)([O-])C[N+](=O)[O-]: 98 ± 3, 111 ± 3